[1,4] shift of a group: 12 computed examples (gas phase, no zero-point energy; closed-shell steps only)

(barrier, reaction energy; kJ/mol)
Cc1ccc(/C=[O+]/CS(C)=O)cc1 | Cc1ccc(C(C)OC[S+]=O)cc1 | 255 ± 4 | +176 ± 4
C=[O+]CC(C)(C)C | CCOC[C+](C)C | 165 ± 1 | +17 ± 1
CS(=O)CSCCl | C[S+](C[S-])OCCl | 300 ± 2 | +163 ± 2
O=[N+]([O-])CSC[SiH3] | O=[N+](C[S-])OC[SiH3] | 319 ± 2 | +197 ± 2
CCCSCS(C)(=O)=O | CCC[O+]=S(C)(=O)C[S-] | 331 ± 3 | +197 ± 3
CS(=O)C1=CC1[Si](C)(C)C | C[S+](O[Si](C)(C)C)C1=C[CH-]1 | 181 ± 3 | +19 ± 3
CS(=O)(=O)CSCC(F)F | CS(=O)(C[S-])=[O+]CC(F)F | 374 ± 3 | +225 ± 3
C=C(SC)C(=O)NCC | C=C([S-])/C(=[NH+]/CC)OC | 304 ± 3 | +148 ± 3
B/C(=N\C)N1[C@@H](C)[C@@H]1O | C/C=[N+]1/C(=N/C)[BH2-]C1O | 221 ± 9 | -47 ± 3
O=[N+]([O-])CSCc1ccccc1 | O=[N+](C[S-])OCc1ccccc1 | 293 ± 9 | +191 ± 4
CSC1=CC1[N+](=O)[O-] | CS(=O)C1=CC1N=O | 338 ± 2 | +78 ± 2
CS(=O)C1C=C1[N+](=O)[O-] | CS(=O)(=O)C1C=C1N=O | 277 ± 4 | -103 ± 3